Easiest reactions found, calculated (electronic energies, gas phase; closed-shell steps only)

reaction, barrier, reaction energy (kcal/mol)
C[C@H](C#N)[C@@H]1CO1>>C/C(C#N)=C\CO,61.1 ± 0.5,-11.6 ± 0.5
C[C@H](C#N)[C@@H]1CO1>>CC(=O)C(C)C#N,61.3 ± 2.1,-27.9 ± 0.5
C[C@H](C#N)[C@@H]1CO1>>CC(C#N)CC=O,63.0 ± 2.1,-22.9 ± 0.5
C[C@H](C#N)[C@@H]1CO1>>CC=C=NCC=O,63.9 ± 0.5,11.0 ± 0.5
C[C@H](C#N)[C@@H]1CO1>>C[C@H]1OC[C@H]1C#N,93.6 ± 0.7,-3.2 ± 0.5